Computed reactions, easiest found (electronic energies, gas phase; reactants and products apart; closed-shell steps only; ±0.7 kcal/mol)

C=C1C2[S+](C)[B-]12/C=C\C
  C=C=CB(/C=C\C)SC   barrier 22.1 kcal/mol   reaction energy -31.9 kcal/mol
  C=C/C=[B-]1\C(=C)C[S+]1C   barrier 52.8 kcal/mol   reaction energy -1.7 kcal/mol
  CC1C=[B-]2C(=C[S+]2C)C1   barrier 56.8 kcal/mol   reaction energy 7.0 kcal/mol
  C=C/C=[B-]1\C(C=C)[S+]1C   barrier 57.0 kcal/mol   reaction energy 2.6 kcal/mol
  C=C1C[S+]([CH2-])B1/C=C\C   barrier 59.1 kcal/mol   reaction energy 22.5 kcal/mol

CS[Si]1(C)CS1.Cl/C=C1\CN1
  CS[Si]1(C)CS/C(=C/Cl)CN1   barrier 12.4 kcal/mol   reaction energy -66.5 kcal/mol
  CSC/C(=C\Cl)N[Si]1(C)CS1   barrier 29.1 kcal/mol   reaction energy -48.8 kcal/mol

C=C1CC1C1=C(S)N1C
  C=C1CC1/C([C]S)=N\C   barrier 11.9 kcal/mol   reaction energy -7.5 kcal/mol
  CN1C(=S)[C@]12[C@@H]1C[C@@]12C   barrier 25.8 kcal/mol   reaction energy -28.6 kcal/mol

C/C(F)=N/N.C=C=C(N)NO
  C=C(F)N(N)/C(C)=C(\N)NO   barrier 43.8 kcal/mol   reaction energy -18.7 kcal/mol
  C#C[C@](N)(NO)N(N)[C@H](C)F   barrier 46.3 kcal/mol   reaction energy -4.6 kcal/mol

C=CC1NC1=S.CP1CSC1=O
  CP1CSC[C@H]([C@@H]2NC2=S)C1=O   barrier 46.7 kcal/mol   reaction energy -23.2 kcal/mol

CCC(=O)C(C)(C[SiH3])C[SiH3]
  CC[C@H]1O[SiH2]C[C@@]1(C)C[SiH3]   barrier 42.2 kcal/mol   reaction energy -32.9 kcal/mol
  C/C=C(\O)C(C)(C[SiH3])C[SiH3]   barrier 72.9 kcal/mol   reaction energy 10.3 kcal/mol
  C=C.CC(C=O)(C[SiH3])C[SiH3]   barrier 82.6 kcal/mol   reaction energy 31.7 kcal/mol
  CCC(=O)/C(C)=C\[SiH3].C[SiH3]   barrier 103.7 kcal/mol   reaction energy 15.4 kcal/mol
  C=C(C[SiH3])C(=O)CC.C[SiH3]   barrier 104.2 kcal/mol   reaction energy 16.5 kcal/mol
  CCC(=O)C(C)(C)C([SiH3])[SiH3]   barrier 106.7 kcal/mol   reaction energy -2.7 kcal/mol

C=NC1=NC(=O)C(C)C1
  C=N[C@]1(N=C=O)C[C@H]1C   barrier 73.3 kcal/mol   reaction energy 22.6 kcal/mol
  C=NC1=NC(O)=C(C)C1   barrier 78.6 kcal/mol   reaction energy 13.7 kcal/mol
  C=NC(/C=C\C)N=C=O   barrier 81.2 kcal/mol   reaction energy 16.6 kcal/mol
  C=CC/C(N=C)=N\C=O   barrier 92.2 kcal/mol   reaction energy 27.9 kcal/mol
  C=NC1=CC(C)C(O)=N1   barrier 99.9 kcal/mol   reaction energy 8.9 kcal/mol

CN1NC1O.O[SiH2]P
  CN[SiH](O)P.N=CO   barrier 30.3 kcal/mol   reaction energy -65.4 kcal/mol
  CN1N[C@H]1O[Si@H](O)P.[H][H]   barrier 37.0 kcal/mol   reaction energy -23.3 kcal/mol